Calculated reactions, lowest barriers found (electronic energies, gas phase; products apart; closed-shell steps only; machine-learned potential, ±0.7 kcal/mol)

**CCC1(O)CCNN(C)C1**
→ CCC1(O)C[CH-]N[NH+](C)C1: barrier 71.2 kcal/mol, reaction energy 64.3 kcal/mol
→ C=NCC(O)(CC)CCN: barrier 72.8 kcal/mol, reaction energy -6.9 kcal/mol
→ CCC1=CCNN(C)C1.O: barrier 75.5 kcal/mol, reaction energy 16.9 kcal/mol
→ CCC(=O)CCNN(C)C: barrier 94.3 kcal/mol, reaction energy 11.8 kcal/mol
→ CC.CN1CC(=O)CCN1: barrier 96.2 kcal/mol, reaction energy 15.6 kcal/mol
→ CCNN(C)CC(=O)CC: barrier 97.3 kcal/mol, reaction energy 12.3 kcal/mol
→ C=NN(C)CC(C)(O)CC: barrier 118.5 kcal/mol, reaction energy 11.8 kcal/mol